Calculated reaction energies (gas phase, electronic energies; reactants and products apart; closed-shell steps only; from a machine-learned potential, ±3 kJ/mol)

reaction, reaction energy (kJ/mol)
CSC1(CN)CCOC1>>CS.NCC1=CCOC1,+99
CSC1(CN)CCOC1>>CS.N/C=C1\CCOC1,+83
CSC1(CN)CCOC1>>C=CC(CN)(CO)SC,+45
CSC1(CN)CCOC1>>C=C(CN)CCOSC,+104
CSC1(CN)CCOC1>>C=N.CSC1CCOC1,+102
C/N=C(\Br)SC.C=C1C=CC=N1>>C/N=C(/SC)n1cccc1CBr,-127
C/N=C(\Br)SC.C=C1C=CC=N1>>C=C1N=C[C@@H](/C(=N\C)SC)[C@H]1Br,-55